Lowest calculated barriers found (electronic energies, gas phase; relative to separate molecules; machine-learned potential, ±0.7 kcal/mol)

reactant: C=CC=C.NC(=O)C1CS1
product: N[C@@]1([C@H]2CS2)CC=CCO1
barrier: 39.9 kcal/mol
reaction energy: -6.2 kcal/mol

reactant: C=CC=C.NC(=O)C1CS1
product: N[C@@]1([C@@H]2CS2)CC=CCO1
barrier: 44.2 kcal/mol
reaction energy: -8.7 kcal/mol

reactant: C=CC=C.NC(=O)C1CS1
product: C=C[C@@H](C)OC(=N)[C@H]1CS1
barrier: 44.3 kcal/mol
reaction energy: -0.7 kcal/mol

reactant: C=CC=C.NC(=O)C1CS1
product: C/C=C/CNC(=O)C1CS1
barrier: 72.4 kcal/mol
reaction energy: -18.1 kcal/mol